Calculated relative energies of isomers, kJ/mol (gas phase, no zero-point energy; best shapes found; from a machine-learned potential)

Cl/C=N/C1NN1 < N=[NH+][CH-]/N=C/Cl < Cl/N=C/C1NN1
0, 9 ± 2, 84 ± 2

CCOC1C=CN(C)C1 < C=C(C/C=N/C)OCC < CCOC1C[C]N(C)C1
0, 13 ± 3, 105 ± 3

CN(/C=C/C=O)CS(C)=O < CN(/C=C/C=O)[CH-][S+](C)O < [CH2-][S+](O)CN(C)/C=C/C=O < CN1C[S+](C)OC1/C=C\[O-]
0, 110 ± 3, 111 ± 3, 217 ± 3

N/C=N\C1=C(Cl)C(Cl)=C(N)C1 < N=C/N=C1/CC(N)=C(Cl)C1Cl < N=C1CC(/N=C\N)C(Cl)=C1Cl < N[C@@H]1N=C2C[C@]1(N)C(Cl)=C2Cl
0, 11 ± 3, 13 ± 3, 405 ± 9

COC(=O)/C=C/N(C)CC=O < C=COC(/C=N/C)C(=O)OC < COC(O)=C=CN(C)CC=O
0, 78 ± 3, 196 ± 3

C=CN(C)CNC(C)=O < CC1=NCN(C)CCO1 < C=C1NCN(C)CCO1 < C/C=[N+](/C)C/N=C(/C)[O-] < C=CN(C)CNC(=C)O < C=C[NH+](C)C/N=C(/C)[O-]
0, 65 ± 3, 100 ± 3, 112 ± 3, 114 ± 3, 167 ± 3

C#CC(S)(C(C)=O)C(=O)Cl < C#C/C(SC(C)=O)=C(/O)Cl < C=C=C(SC(=C)O)C(=O)Cl ≈ C#C[C@@]1(C(=O)Cl)S[C@]1(C)O < CC1(O)SC=C=C1C(=O)Cl
0, 8 ± 3, 14 ± 3, 14 ± 3, 102 ± 9

C[C@@]1(O)[C@H](N)OCN1N < C[C@@]1(O)[C@@H](N)OCN1N < CC(=O)C(N)OCNN < C=C(O)C(N)OCNN
0, 12 ± 3, 40 ± 3, 97 ± 3

CN(/C=C/CCl)CS(C)(=O)=O < C=S1(=O)CN(C)CC(CCl)O1 < C=S(=O)(O)CN(C)/C=C/CCl < CN(C=S(C)(=O)O)/C=C/CCl
0, 168 ± 3, 188 ± 3, 200 ± 3

CC(=O)OC1CN(C)CCO1 < CC(=O)OCC1OCCN1C < CC(=O)O/C=C/N(C)CCO < C=C(O)O/C=C/N(C)CCO
0, 21 ± 3, 67 ± 3, 180 ± 3